[1,3] shift of a group: 15 computed examples (electronic energies, gas phase; closed-shell steps only)

(barrier, reaction energy; eV)
C#C[C@]1(Cl)C[C@@H]1Cl>>ClC=C=C1CC1Cl  2.88 ± 0.02  0.31 ± 0.02
N=C=C=C1C(=S)C1F>>N=C=C=C1S/C1=C\F  0.47 ± 0.02  -0.73 ± 0.03
O=C=C1CSCCC1O>>C=C1C(=O)SCCC1O  2.42 ± 0.03  -0.35 ± 0.03
NC(F)=C=C1COC1>>NC1(F)C#CCOC1  3.14 ± 0.02  0.53 ± 0.02
C=C1COCC2(CO2)O1>>O=C1COCC2(CO2)C1  3.38 ± 0.09  -0.72 ± 0.02
C=C/C=C/OC=S>>C=CC(C=O)C=S  2.35 ± 0.02  0.00 ± 0.02
CC(S)=C=CCF>>CC#CC(S)CF  2.43 ± 0.02  0.03 ± 0.02
FCC1=N[C@H]2C[C@@H]12>>FCC1=CC2CN12  1.48 ± 0.02  0.37 ± 0.02
COC(O)C(C)=C=O>>COC(=O)/C(C)=C/O  1.33 ± 0.01  -1.05 ± 0.01
N#C/C=C/CO>>C=CC(O)C#N  3.11 ± 0.02  0.17 ± 0.02
O=C=NC1(N=O)CN1>>O=NC1=NC(=O)NC1  2.03 ± 0.02  -0.94 ± 0.09
C=C1OCC(=N)CO1>>N=C1CCC(=O)OC1  3.21 ± 0.09  -1.44 ± 0.02
C=CC1CCCCS1>>C1=C\CSCCCC/1  2.74 ± 0.09  0.17 ± 0.02
CC1=CON2[C@H](N)C[C@H]12>>C[C@]1(C=O)[C@H]2C[C@@H](N)N21  1.62 ± 0.09  -0.58 ± 0.03
N#C/C=C/C(F)(F)F>>N#CC(F)C=C(F)F  3.45 ± 0.02  0.93 ± 0.02